Easiest reactions found, calculated (gas phase, no zero-point energy; reactants and products apart; closed-shell steps only)

From C[Si](C)(Cl)CCCl
* C=C[Si](C)(C)Cl.Cl, ΔE = 0.86 ± 0.02 eV, barrier 2.50 ± 0.02 eV  (loss of hydrogen chloride)
* C=[Si](C)CCCl.Cl, ΔE = 3.53 ± 0.02 eV, barrier 3.45 ± 0.02 eV  (loss of hydrogen chloride)
* C.C/[Si](Cl)=C/CCl, ΔE = 2.36 ± 0.02 eV, barrier 4.05 ± 0.02 eV  (loss of methane)
* C=[Si](C)Cl.CCCl, ΔE = 2.45 ± 0.02 eV, barrier 4.10 ± 0.02 eV

From C=C(C(C)=O)[C@H]1C(=O)C[C@@H]1C
* C=C(C=C=O)C(C)=O.C=CC, ΔE = 1.00 ± 0.02 eV, barrier 1.91 ± 0.02 eV  (retro-[2+2] cycloaddition)
* C=C1[C@H]2C(=C[C@@H]2C)O[C@]1(C)O, ΔE = 1.31 ± 0.02 eV, barrier 2.46 ± 0.02 eV

From Fc1ccc(C2CCC2)cc1
* CC/C=C/c1ccc(F)cc1, ΔE = -0.31 ± 0.03 eV, barrier 3.06 ± 0.09 eV
* C=CC(C)c1ccc(F)cc1, ΔE = -0.15 ± 0.03 eV, barrier 3.43 ± 0.09 eV
* C=C(CC)c1ccc(F)cc1, ΔE = -0.30 ± 0.03 eV, barrier 3.46 ± 0.09 eV
* FC12C=CC(=CCCC1)C=C2, ΔE = 1.72 ± 0.03 eV, barrier 3.56 ± 0.09 eV  ([1,5] shift of a group)

From CCN/C(=N/F)[SiH2]C
* CCNC#N.C[SiH2]F, ΔE = -2.91 ± 0.02 eV, barrier 0.80 ± 0.03 eV
* CC/N=C(/NF)[SiH2]C, ΔE = 0.62 ± 0.03 eV, barrier 2.22 ± 0.02 eV  ([1,3] hydrogen shift)

From P/C=C1/C=NC=C=N1
* N#C/C=N\C=C=CP, ΔE = -0.82 ± 0.09 eV, barrier 0.59 ± 0.09 eV  (ring opening)
* C#CN=C=CP.C#N, ΔE = 0.84 ± 0.09 eV, barrier 2.15 ± 0.09 eV  (retro-[4+2] cycloaddition)
* P=Cc1cnccn1, ΔE = -2.74 ± 0.09 eV, barrier 2.28 ± 0.09 eV  (hydrogen shift)

From C=C[C@H]1CC[C@@H]1CC(C)=O
* C/C=C/CC/C=C\C(C)=O, ΔE = -0.17 ± 0.02 eV, barrier 2.03 ± 0.02 eV
* C/C=C/CC/C=C/C(C)=O, ΔE = -0.26 ± 0.02 eV, barrier 2.04 ± 0.02 eV
* C=C1C[C@H]2CC[C@@H]2CCO1, ΔE = 0.32 ± 0.02 eV, barrier 2.67 ± 0.02 eV
* C=C(C)O.C=CC1=CCC1, ΔE = 1.46 ± 0.02 eV, barrier 2.85 ± 0.02 eV
* C=CCC/C=C/CC(C)=O, ΔE = -0.06 ± 0.02 eV, barrier 2.97 ± 0.02 eV

From BrC1(Br)NS1
* [S-][NH+]=C(Br)Br, ΔE = -0.11 ± 0.02 eV, barrier 1.23 ± 0.09 eV  (ring opening)
* N=C(Br)SBr, ΔE = -1.28 ± 0.02 eV, barrier 1.81 ± 0.09 eV
* Br.BrC1=NS1, ΔE = 0.78 ± 0.02 eV, barrier 1.89 ± 0.02 eV  (loss of hydrogen bromide)

From CSCC(C)(Br)C=O
* Br.CS/C=C(/C)C=O, ΔE = 0.65 ± 0.02 eV, barrier 2.19 ± 0.02 eV  (loss of hydrogen bromide)
* Br.C=C(C=O)CSC, ΔE = 0.79 ± 0.02 eV, barrier 2.25 ± 0.02 eV  (loss of hydrogen bromide)
* CSCC(C=O)CBr, ΔE = 0.09 ± 0.02 eV, barrier 2.92 ± 0.02 eV
* C=C(Br)CSC.C=O, ΔE = 1.46 ± 0.02 eV, barrier 3.56 ± 0.03 eV  (loss of formaldehyde)

From CCC(C)(N)CN=O
* C=NO.CCC(C)=N, ΔE = 0.14 ± 0.02 eV, barrier 1.19 ± 0.02 eV
* C=C(N)CC.C=NO, ΔE = 0.33 ± 0.02 eV, barrier 1.59 ± 0.02 eV
* CC/C(C)=C/N=O.N, ΔE = 0.44 ± 0.02 eV, barrier 2.22 ± 0.02 eV  (loss of ammonia)
* C=C(CC)CN=O.N, ΔE = 0.76 ± 0.02 eV, barrier 3.31 ± 0.03 eV  (loss of ammonia)
* CC1(N)CCN(O)C1, ΔE = -0.62 ± 0.02 eV, barrier 3.82 ± 0.03 eV

From C=C(Cl)C(F)=S.O=Cc1nnc(O)o1
* O=C[C@]12C[C@@](Cl)(C(F)=S)[C@](O)(N=N1)O2, ΔE = -0.11 ± 0.04 eV, barrier 1.03 ± 0.04 eV  ([4+2] cycloaddition)
* CC(Cl)(C(F)=S)n1nc(C=O)oc1=O, ΔE = -1.36 ± 0.04 eV, barrier 1.20 ± 0.04 eV  (addition)
* C/C(Cl)=C(/F)SC(=O)c1nnc(O)o1, ΔE = -0.96 ± 0.04 eV, barrier 1.45 ± 0.05 eV  (addition)
* C=C(Cl)C1(F)OC=C2OC(O)=NN2S1, ΔE = 0.69 ± 0.04 eV, barrier 1.66 ± 0.04 eV  ([4+2] cycloaddition)

From Fc1ccc([C@H]2CC[C@H]2S)cc1
* FC1=CC/C(=C\CCC=S)C=C1, ΔE = 1.13 ± 0.04 eV, barrier 1.91 ± 0.04 eV
* FC1=CC/C(=C/CCC=S)C=C1, ΔE = 1.21 ± 0.04 eV, barrier 2.02 ± 0.04 eV
* Fc1ccc(CCCC=S)cc1, ΔE = -0.15 ± 0.04 eV, barrier 2.81 ± 0.04 eV
* CCC(C=S)c1ccc(F)cc1, ΔE = -0.19 ± 0.04 eV, barrier 3.02 ± 0.04 eV

From CC#C[C@H]1CC[C@@H]1C=O
* CC1=C=CCC/C=C/O1, ΔE = 0.80 ± 0.02 eV, barrier 2.03 ± 0.02 eV  ([3,3] sigmatropic shift)